Isomers by computed energy, kcal/mol (electronic energies, gas phase; best shapes found; ±0.6 kcal/mol)

isomer,energy
C/C(N)=N/C(=O)C(C)O,0
C[C@@H]1N=C([C@@H](C)O)ON1,50
C[C@H]1[N-]OC([C@@H](C)O)=[NH+]1,90

---

isomer,energy
CCC(=N)CC(C)C=N,0
CCC1=CC(C)CNN1,15
CC[C-](C=C(C)C)[NH+]=N,36
CCC1=C[C-](C)C[NH2+]N1,83

---

isomer,energy
C[C@@H](C(O)O)[C@@]1(C)CC1=N,0
C=C1N[C@@]1(C)[C@@H](C)C(O)O,4
C=[C-]/[NH+]=C(/C)C(C)C(O)O,36

---

isomer,energy
CN(C=[NH2+])CCCl,0
CN1C[NH2+]CC1Cl,17
C/[N+](=C/CCl)CN,23
CN1C[NH2+]C1CCl,37

---

isomer,energy
CO/N=C/C1=NC1,0
CON/C=C1C=N\1,28
CO/N=C/C1=CN1,33

---

isomer,energy
CC(=O)S/C=C/C#N,0
CC(=O)NC1=CC1=S,27
CC(=O)SC1=CC1=N,46
CC(=S)OC=C=C=N,51